Ring closure (ring of 6): 6 computed examples (electronic energies, gas phase; from a machine-learned potential, ±0.6 kcal/mol)

reaction energy, barrier in kcal/mol
C#C/N=C(C)\C=C\C → CC1=CC(C)C=C=N1: 7.0, 36.1
C=C=C=C(C=C)C=C=O → O=C=CC1=CCCC#C1: 15.0, 42.5
C=C(N)/N=C\CN1CC1 → NC1=N[CH-]C[N+]2(CC2)C1: 43.9, 49.0
C=C=NC(=C=C=N)CC → C=C1N=C(CC)C#CN1: 11.1, 31.3
C=C=C=C(C=C)C=C=O → C=CC1=CC(=O)CC#C1: 4.8, 35.3
C=C/C(C)=C(C)\C(C)=N\O → CC1=CCN(O)C(C)=C1C: -4.1, 24.5